[4+2] cycloaddition, calculated barrier and reaction energy (electronic energies, gas phase; relative to separate molecules; machine-learned potential)

(barrier, reaction energy; kJ/mol)
- C=C=C(N)N.Fc1ncoc1Cl → NC(N)=C1C[C@@]2(Cl)O[C@@H]1N=C2F: 35 ± 4, -168 ± 4
- C1=CC2(CN2)O1.S=C1C/C1=C/Br → Br[C@@H]1C2=C(C2)S[C@@H]2O[C@@]3(CN3)[C@H]12: 76 ± 4, -170 ± 4
- C/C(C(=O)F)=[N+](\C)S[O-].CC=C=CC=S → C/C=C1/OSN(C)[C@@](C)(C(=O)F)[C@H]1C=S: 81 ± 4, -179 ± 4
- C/C=N\Cl.C=C(F)C1=NN1 → CC1N(Cl)CC(F)=C2NN21: 97 ± 3, -35 ± 3
- C=C(C)OPC.CSC#CN=O → CPOC1(C)CON=C=C1SC: 111 ± 9, -114 ± 4
- CC(=N)C#CBr.S=C1ON2SC12 → CC1=C=C(Br)[C@@]2(ON3S[C@H]32)SN1: 145 ± 4, -11 ± 4